Reactions found by calculation (electronic energies, gas phase; relative to separate molecules; from a machine-learned potential)

reactant: C=C/[CH:1]=[N:2]/C.C[N+](=[CH2:3])[O-:4]
product: C=C[CH:1]1[N:2](C)[CH2:3]N(C)[O:4]1
bonds: formed C1–O4, N2–C3
reaction energy: -18 ± 1 kcal/mol
barrier: 11 ± 1 kcal/mol

reactant: C/N=C/[CH:1]=[CH2:2].C[N+](=[CH2:3])[O-:4]
product: C/N=C/[CH:1]1[CH2:2][O:4]N(C)[CH2:3]1
bonds: formed C1–C3, C2–O4
reaction energy: -27 ± 1 kcal/mol
barrier: 13 ± 1 kcal/mol

reactant: C/N=C/C=[CH2:1].C[N+]([O-])=[CH2:2]
product: C[N-]/C=C\[CH2:1][CH2:2][N+](C)=O
bonds: formed C1–C2
reaction energy: 9 ± 2 kcal/mol
barrier: 16 ± 1 kcal/mol

reactant: C=C/C=[N:1]/C.C[N+]([O-])=[CH2:2]
product: C=C/C=[N+:1](/C)[CH2:2]N(C)[O-]
bonds: formed N1–C2
reaction energy: 16 ± 2 kcal/mol
barrier: 27 ± 2 kcal/mol